Isomers by computed energy, eV (electronic energies, gas phase; best shapes found; from a machine-learned potential, ±0.03 eV)

Cc1cnc(=O)[nH]n1 < Cc1cnc(O)nn1 < Cc1c[nH]c(=O)nn1 < CC1=NN2C(=O)N2C1
0.00, 0.19, 0.53, 2.43

CC1CC(N)(N)CCO1 < CC(C)OCCC(=N)N < CCOC(C)CC(=N)N < C/C=C\C(N)(N)CCO < CC1CC(N)(N)C[CH-][OH+]1
0.00, 0.27, 0.29, 0.72, 3.62

[O-]/C=C/c1ccc(F)cc1 < O/C=[C-]/c1ccc(F)cc1 < O/[C-]=C/c1ccc(F)cc1
0.00, 1.65, 1.74

C/C(=C/N)C(=O)Cl < CC(C=N)C(=O)Cl < C/C(C=N)=C(/O)Cl < C[C@@H]1C=N[C@]1(O)Cl ≈ C[C@@H]1C=N[C@@]1(O)Cl
0.00, 0.46, 0.99, 1.39, 1.39

C/C=C(ON)/C(F)=C/N ≈ CC/C(ON)=C(/F)C=N < C[C@@H]1C(ON)=C(F)[C@H]1N
0.00, 0.00, 0.46

C=CC1(C)CCOPN1 < CC1(CC=O)CCPN1 < C[C@@H]1OC=C[C@@]1(C)NP < C=CC(C)(CC=O)NP < C[C@@H]1N(P)[C@@]1(C)CC=O < C=CC(C)(/C=C/O)NP < C=COC/C=C(\C)NP
0.00, 0.08, 0.94, 1.18, 1.58, 1.60, 1.69